Calculated start, saddle point and product (gas phase, no zero-point energy; from a machine-learned potential, ±0.03 eV)

C[C@@H](S)[C@@H](C)CS → C=CC(C)CS.S (loss of hydrogen sulfide)

Start (Å)
C 0.00 -1.56 -1.55
C 0.62 -0.39 -0.81
S 1.08 0.93 -1.98
C -0.26 0.10 0.36
C -0.38 -0.98 1.43
C 0.28 1.39 1.00
S -0.39 2.94 0.33
H -0.13 -2.43 -0.90
H 0.64 -1.86 -2.38
H -0.97 -1.28 -1.95
H 1.59 -0.69 -0.39
H -0.17 1.31 -2.28
H -1.25 0.32 -0.04
H -1.02 -0.64 2.24
H -0.82 -1.90 1.03
H 0.59 -1.23 1.85
H 1.36 1.45 0.89
H 0.07 1.39 2.07
H -1.37 3.07 1.22

Saddle point (Å), 3.01 eV above the start
C 0.12 -1.62 -1.45
C 0.56 -0.82 -0.38
S 1.45 0.83 -2.45
C -0.34 0.01 0.46
C -0.66 -0.84 1.71
C 0.26 1.36 0.89
S -0.41 2.80 0.01
H 0.70 -2.50 -1.68
H 0.55 -0.79 -2.29
H -0.95 -1.71 -1.59
H 1.59 -0.88 -0.07
H 0.22 1.34 -2.34
H -1.27 0.18 -0.08
H -1.37 -0.31 2.34
H -1.10 -1.80 1.43
H 0.24 -1.03 2.28
H 1.33 1.38 0.68
H 0.12 1.52 1.96
H -1.56 2.85 0.69

Product (Å), 0.69 eV from the start
C -0.48 -1.56 -1.51
C 0.12 -1.05 -0.43
S 2.51 1.30 -2.12
C -0.59 -0.39 0.71
C -0.23 -1.07 2.03
C -0.25 1.10 0.80
S -0.85 2.11 -0.57
H 0.09 -2.03 -2.30
H 1.19 1.09 -2.17
H -1.55 -1.52 -1.62
H 1.20 -1.10 -0.34
H 2.36 2.62 -2.14
H -1.67 -0.48 0.55
H -0.77 -0.61 2.86
H -0.48 -2.13 2.00
H 0.84 -0.98 2.22
H 0.84 1.23 0.78
H -0.62 1.52 1.73
H -2.16 1.89 -0.36

Bond lengths, start to saddle to product (Å; atoms in order): C1–H9 1.09, 1.25, 3.20; C2–S3 1.82, 2.79, 3.76; S3–H9 2.85, 1.86, 1.34


CC(=O)/C(F)=C(\O)C(C)(C)N → C/C(O)=C(\F)C(=O)C(C)(C)N ([1,5] hydrogen shift)

Start (Å)
C -3.34 -0.47 -1.28
C -2.42 -0.22 -0.12
O -2.84 -0.10 1.03
C -1.00 -0.14 -0.39
F -0.63 -0.29 -1.68
C -0.06 0.07 0.57
O -0.44 0.21 1.84
C 1.44 0.17 0.33
C 1.72 1.34 -0.61
C 1.94 -1.14 -0.27
N 2.18 0.41 1.56
H -4.37 -0.38 -0.93
H -3.17 -1.47 -1.67
H -3.14 0.23 -2.08
H -1.43 0.13 1.85
H 2.80 1.41 -0.77
H 1.22 1.21 -1.57
H 1.38 2.28 -0.16
H 1.76 -1.97 0.41
H 1.46 -1.35 -1.22
H 3.02 -1.06 -0.43
H 2.01 -0.34 2.22
H 1.86 1.26 2.01

Saddle point (Å), 0.15 eV above the start
C -3.36 -0.47 -1.21
C -2.34 -0.23 -0.15
O -2.72 -0.10 1.06
C -0.98 -0.15 -0.45
F -0.60 -0.29 -1.74
C -0.05 0.07 0.56
O -0.49 0.19 1.76
C 1.46 0.18 0.34
C 1.74 1.35 -0.60
C 1.97 -1.13 -0.26
N 2.18 0.41 1.58
H -4.35 -0.34 -0.80
H -3.26 -1.49 -1.59
H -3.20 0.20 -2.05
H -1.67 0.07 1.63
H 2.82 1.42 -0.75
H 1.25 1.22 -1.56
H 1.40 2.29 -0.16
H 1.78 -1.96 0.42
H 1.48 -1.35 -1.21
H 3.04 -1.05 -0.42
H 1.99 -0.33 2.23
H 1.84 1.26 2.02

Product (Å), -0.03 eV from the start
C -3.32 -0.48 -1.23
C -2.33 -0.23 -0.15
O -2.83 -0.12 1.08
C -0.99 -0.14 -0.39
F -0.58 -0.27 -1.67
C -0.01 0.09 0.65
O -0.40 0.21 1.82
C 1.49 0.18 0.33
C 1.73 1.35 -0.62
C 1.96 -1.13 -0.28
N 2.27 0.42 1.54
H -4.32 -0.34 -0.83
H -3.23 -1.50 -1.60
H -3.16 0.20 -2.06
H -2.05 0.03 1.67
H 2.81 1.43 -0.79
H 1.22 1.22 -1.57
H 1.39 2.29 -0.17
H 1.77 -1.96 0.41
H 1.46 -1.34 -1.22
H 3.03 -1.07 -0.45
H 2.09 -0.32 2.21
H 1.95 1.27 1.99

Bond lengths, start to saddle to product (Å; atoms in order): O7–H15 0.99, 1.20, 1.66; O3–H15 1.64, 1.21, 0.99